[R]C1C2C=CC12: computed barriers against R (gas phase, electronic energies; closed-shell steps only; lowest routes found; from a machine-learned potential)

R = carbamoyl: NC(=O)[C@H]1[C@@H]2C=C[C@@H]21 → NC(=O)/C=C1\C=CC1

R,barrier / kcal/mol,reaction energy / kcal/mol
vinyl,55.7 ± 2.0,-23.4 ± 0.3
isopropenyl,56.7 ± 2.0,-22.6 ± 0.3
4-fluorophenyl,56.8 ± 2.2,-20.7 ± 0.8
acetamido,57.5 ± 2.1,-22.1 ± 0.6
methoxycarbonyl,58.0 ± 2.0,-21.3 ± 0.4
carbamoyl,58.8 ± 2.1,-20.7 ± 0.6
dimethylphosphino,60.3 ± 2.1,-19.8 ± 0.6
methylsulfonyl,61.3 ± 2.1,-19.8 ± 0.6
hydroxymethyl,62.1 ± 2.0,-18.6 ± 0.3
H,62.2 ± 2.0,-18.9 ± 0.2
methyl,62.8 ± 2.0,-18.5 ± 0.2
ethyl,62.9 ± 2.0,-18.3 ± 0.3
trifluoromethyl,63.1 ± 2.1,-18.8 ± 0.6
difluoromethyl,63.6 ± 2.1,-19.2 ± 0.6
aminomethyl,63.7 ± 2.1,-18.5 ± 0.5
trifluoromethoxy,64.3 ± 2.1,-17.9 ± 0.7